[2,3] sigmatropic shift, calculated barrier and reaction energy (gas phase, electronic energies; from a machine-learned potential)

barrier, reaction energy in kJ/mol
O=[N+]([O-])CC(=S)C(F)(F)F>>C=C(SON=O)C(F)(F)F  154 ± 3  24 ± 3
C=CCS(=O)[O-]>>C=CCOS[O-]  156 ± 2  129 ± 2
C=C(C)CS(=O)[O-]>>C=C(C)COS[O-]  166 ± 2  128 ± 2
O=[N+]([O-])CC=S>>C=CSON=O  172 ± 2  33 ± 2
O=S([O-])Cc1ccco1>>C=C1OC=CC1OS[O-]  206 ± 3  187 ± 3
CS(=O)(=O)CC(=S)c1ccc(Cl)cc1>>C=C(SOS(C)=O)c1ccc(Cl)cc1  208 ± 4  101 ± 4